Calculated reactions (gas phase, electronic energies; relative to separate molecules; closed-shell steps only; from a machine-learned potential, ±0.03 eV)

C#N.C/N=C/C(C)C
→ CC(C)=CN(C)C=N: activation energy 1.52 eV  (addition)
→ C=NC(C=N)C(C)C: activation energy 1.63 eV  (addition)
→ C=NC(N=C)C(C)C: activation energy 1.87 eV  (addition)
→ C/N=C/C(C)CC=N: activation energy 4.02 eV  (addition)
→ C/N=C/C#N.CCC: activation energy 4.14 eV
CS(=O)(=O)C/N=C/C(F)F
→ CS(=O)([O-])=C/[NH+]=C/C(F)F: activation energy 3.16 eV  ([1,2] hydrogen shift)
BC(O)B(C=C)C(=C)N
→ C=CB(C(=C)N)C1[BH2-][OH+]1: activation energy 0.30 eV  (ring closure (ring of 3))
→ C=CB([BH2-]C=[OH+])C(=C)N: activation energy 0.78 eV  ([1,2] shift of a group)
→ BC(O)B(C=C)C(C)=N: activation energy 2.81 eV  ([1,3] hydrogen shift)
→ B[C@H]1O[C@H](C)B1C(=C)N: activation energy 3.15 eV
NC/C(Cl)=C(\F)S
→ [NH3+]C/C(Cl)=C(\F)[S-]: activation energy 1.90 eV  ([1,5] hydrogen shift)
→ F.NCC(Cl)=C=S: activation energy 2.21 eV  (loss of hydrogen fluoride)
→ N/C=C(\Cl)C(F)=S.[H][H]: activation energy 2.89 eV  (loss of hydrogen)
→ [Cl-].[NH2+]=C/C=C(\F)S: activation energy 3.16 eV  (loss of chloride)
→ C=N.F/C(S)=C/Cl: activation energy 3.42 eV
CC1=CCCNC1Br
→ CC1=CCC[NH+]=C1.[Br-]: activation energy 0.64 eV  (dissociation)
→ C[C@]1(Br)[C@H]2CCN[C@H]21: activation energy 1.76 eV
C=NCc1ccc(Cl)cc1.N
→ NCNCc1ccc(Cl)cc1: activation energy 2.03 eV  (addition)
→ C=NC[C@@H]1C=C[C@](N)(Cl)C=C1: activation energy 2.65 eV  (addition)
→ C=NCC1=CC=C(Cl)CC1N: activation energy 2.85 eV  (addition)
→ C=NCC1(N)C=CC(Cl)=CC1: activation energy 2.99 eV  (addition)
→ C=NCC1=CCC(N)(Cl)C=C1: activation energy 3.05 eV  (addition)